Isomers by computed energy, kcal/mol (gas phase, electronic energies; best shapes found; ±0.6 kcal/mol)

isomer,energy
CC1=NC=CC(Cl)C1,0.0
CC1=NCCC(Cl)=C1,0.5
CC1=NCC=C(Cl)C1,0.9
C[C@]12C[C@@]1(Cl)CC=N2,13.1
[C-]#[N+][C@@]1(C)C[C@]1(C)Cl,30.3

isomer,energy
N#Cc1ns[nH]c1=O,0.0
N#CC(=C=O)/N=[NH+]\[S-],55.9
N#CC(=C=O)/N=[NH+]/[S-],57.9
N#CC(=C=O)N1NS1,75.7

isomer,energy
CC1SC=CCC1=O,0.0
CC1SC=CC=C1O,5.7
C=CC(=O)CCC=S,21.1
C/C=C1/CC(C=S)O1,40.0
CC1S[C]CCC1=O,43.2
C[C@H]1S[C@H]2O[C@@]13C[C@H]23,71.6

isomer,energy
O=C1CCCS1,0.0
C=CCC(=O)S,21.8
C=CCC(O)=S,23.8
SC1C=CCO1,31.9

isomer,energy
FC1CCN=C(Br)C1,0.0
FC1CCN=C1CBr,3.5
C=CC(F)CC(=N)Br,16.8
C=N/C(Br)=C\C(C)F,22.4
F[C@H]1CCN2[C@@H]1[C@H]2Br,25.4
F[C@H]1CCN2[C@H]1[C@@H]2Br,28.5
F[C@]12CCN1[C@@H](Br)C2,36.3

isomer,energy
C=C1CN=CCC1S,0.0
C=C1C=CC(S)NC1,0.1
C=C1CNC=CC1S,0.6
C=CC(=C)CNC=S,3.4
C=C1CN[C@H]2C[C@@H]1S2,6.6
C=C1CN[C@H]2C[C@@]12S,15.1
C=CNCC(=C)C=S,17.5
C1=C2CNC(C1)SC2,31.7